Calculated reactions, lowest barriers found (gas phase, electronic energies; reactants and products apart; closed-shell steps only; machine-learned potential)

**CCN(CCBr)C1(O)CC1**
1. CCNCCBr.O=C1CC1; barrier 41 ± 1 kcal/mol, energy change 25 ± 1 kcal/mol
2. CCC(=O)N(CC)CCBr; barrier 45 ± 1 kcal/mol, energy change -38 ± 1 kcal/mol
3. Br.C=CN(CC)C1(O)CC1; barrier 60 ± 1 kcal/mol, energy change 15 ± 1 kcal/mol
4. CCN(CCBr)C1=CC1.O; barrier 69 ± 1 kcal/mol, energy change 36 ± 1 kcal/mol
5. C/C=C(/O)N(CC)CCBr; barrier 69 ± 1 kcal/mol, energy change -10 ± 1 kcal/mol
6. CC[NH+](CCBr)C1(O)[CH-]C1; barrier 72 ± 1 kcal/mol, energy change 67 ± 1 kcal/mol
**CCC[C@]1(C)N=C[C@H]1C**
1. C/C=C/N=C(\C)CCC; barrier 35 ± 1 kcal/mol, energy change -8 ± 1 kcal/mol
2. C#N.C/C=C(\C)CCC; barrier 53 ± 2 kcal/mol, energy change 3 ± 1 kcal/mol
**CC#CC(C)(F)SCO**
1. CC=C=C(C)F.OC=S; barrier 45 ± 1 kcal/mol, energy change 11 ± 1 kcal/mol
2. C=O.CC#CC(C)(F)S; barrier 56 ± 1 kcal/mol, energy change 20 ± 1 kcal/mol
3. CC(F)=C=C(C)SCO; barrier 57 ± 1 kcal/mol, energy change 1 ± 1 kcal/mol
4. C/C=C1/OCSC1(C)F; barrier 61 ± 1 kcal/mol, energy change -22 ± 1 kcal/mol
5. CC1=CC(C)(F)SCO1; barrier 77 ± 1 kcal/mol, energy change -32 ± 1 kcal/mol
**C=C1CNC1SC(C)=C=N**
1. CC(=S)C(=N)CC1=CNC1; barrier 25 ± 1 kcal/mol, energy change -9 ± 1 kcal/mol
2. C=C=CSC(C)=C=N.C=N; barrier 58 ± 1 kcal/mol, energy change 27 ± 1 kcal/mol
3. C#CCNCSC(C)=C=N; barrier 75 ± 2 kcal/mol, energy change 11 ± 1 kcal/mol
**C/N=C(/C)C=O.C=CC#CPC**
1. C=CC(=C=PC)C(O)/C(C)=N\C; barrier 23 ± 1 kcal/mol, energy change -19 ± 1 kcal/mol
2. C=NC(C)(C=O)CCC#CPC; barrier 30 ± 1 kcal/mol, energy change -22 ± 1 kcal/mol
3. C/N=C(/C)C1CC=C=C(PC)O1; barrier 31 ± 1 kcal/mol, energy change 1 ± 1 kcal/mol
4. C=C=C=C(OC/C(C)=N\C)PC; barrier 46 ± 1 kcal/mol, energy change 1 ± 1 kcal/mol
**C1OCSS1.C[C@]12NS[C@H]1N2**
1. CC12NC1[S+](SCOC[S-])N2; barrier 57 ± 2 kcal/mol, energy change 50 ± 2 kcal/mol
**C#CC(CCl)SC(=S)SC**
1. CSC(=S)SC=C=CCCl; barrier 27 ± 1 kcal/mol, energy change -2 ± 1 kcal/mol
2. C#C/C=C\Cl.CSC(=S)S; barrier 48 ± 1 kcal/mol, energy change 22 ± 1 kcal/mol
3. CSC(=S)SC1=CC1CCl; barrier 54 ± 1 kcal/mol, energy change 15 ± 1 kcal/mol
4. C#CC(=C)SC(=S)SC.Cl; barrier 64 ± 1 kcal/mol, energy change 17 ± 1 kcal/mol
**C=CON1C/C1=C\C**
1. C=C=O.CCC1=NC1; barrier 30 ± 1 kcal/mol, energy change -32 ± 1 kcal/mol
**CC(=O)/N=C/C1CS1**
1. CC(=O)/N=C/C=C/S; barrier 50 ± 2 kcal/mol, energy change -1 ± 1 kcal/mol
2. C/C(O)=N/C1[C@H]2S[C@H]12; barrier 57 ± 1 kcal/mol, energy change 33 ± 1 kcal/mol
3. CC1=NC=CCSO1; barrier 59 ± 2 kcal/mol, energy change 15 ± 1 kcal/mol
4. C=C(S)/C=N/C(C)=O; barrier 61 ± 2 kcal/mol, energy change 1 ± 1 kcal/mol
5. C=C(O)/N=C/C1CS1; barrier 72 ± 1 kcal/mol, energy change 16 ± 1 kcal/mol
**CC(C)([SiH3])CO**
1. C=C(C)C.O[SiH3]; barrier 38 ± 1 kcal/mol, energy change -13 ± 1 kcal/mol
2. CC(C)([SiH3])C=O.[H][H]; barrier 88 ± 1 kcal/mol, energy change 22 ± 1 kcal/mol
3. C=O.CC(C)[SiH3]; barrier 89 ± 1 kcal/mol, energy change 19 ± 1 kcal/mol
**CPCC(C)(C)[SiH3]**
1. C=C(C)C.CP[SiH3]; barrier 52 ± 1 kcal/mol, energy change 16 ± 1 kcal/mol
2. CC1(C)CPC[SiH2]1.[H][H]; barrier 78 ± 1 kcal/mol, energy change 8 ± 1 kcal/mol
3. C=C(C)[SiH3].CPC; barrier 85 ± 1 kcal/mol, energy change 20 ± 1 kcal/mol
4. C.C=C([SiH3])CPC; barrier 86 ± 2 kcal/mol, energy change 18 ± 1 kcal/mol
5. CPC([SiH3])C(C)C; barrier 116 ± 1 kcal/mol, energy change -3 ± 1 kcal/mol
**CC(CO)NC(=O)C(=O)S**
1. CC(CO)NC(=O)C(O)=S; barrier 37 ± 1 kcal/mol, energy change 8 ± 1 kcal/mol
2. C[C@H]1CO[C@@](O)(C(=O)S)N1; barrier 46 ± 1 kcal/mol, energy change 11 ± 1 kcal/mol
3. C/C=C\O.N=C(O)C(=O)S; barrier 66 ± 1 kcal/mol, energy change 34 ± 1 kcal/mol
4. C=C(C)NC(=O)C(=O)S.O; barrier 77 ± 1 kcal/mol, energy change 10 ± 1 kcal/mol
5. CC(CO)N=C=O.O=CS; barrier 86 ± 1 kcal/mol, energy change 24 ± 1 kcal/mol